Easiest reactions found, calculated (electronic energies, gas phase; reactants and products apart; ±3 kJ/mol)

{"reactant": "OC1=C=C(Cl)NCC1", "reactions_kj_mol": [{"product": "O=C1C=C(Cl)NCC1", "barrier": 91, "reaction_energy": -198, "type": "[1,3] hydrogen shift"}, {"product": "[O-]C1=C=C(Cl)[NH2+]CC1", "barrier": 201, "reaction_energy": 106, "type": "[1,5] hydrogen shift"}, {"product": "Cl.OC1=C=C=NCC1", "barrier": 204, "reaction_energy": 149, "type": "loss of hydrogen chloride"}, {"product": "C=C(O)C#CCl.C=N", "barrier": 220, "reaction_energy": 139, "type": "retro-[4+2] cycloaddition"}, {"product": "C=C.N=C(Cl)C#CO", "barrier": 233, "reaction_energy": 131, "type": "retro-[4+2] cycloaddition"}, {"product": "OC1=CC[NH2+]C(Cl)=[C-]1", "barrier": 260, "reaction_energy": 120, "type": "hydrogen shift"}, {"product": "CCNC(Cl)=C=C=O", "barrier": 309, "reaction_energy": -73}]}

---

{"reactant": "CCC(CN)C(=C=O)CNC", "reactions_kj_mol": [{"product": "C=NC.CCC(C#CO)CN", "barrier": 202, "reaction_energy": 201}, {"product": "CC[C@H]1CNC(=O)[C@H]1CNC", "barrier": 220, "reaction_energy": -158}, {"product": "C=N.CC/C=C(\\C=O)CNC", "barrier": 249, "reaction_energy": 82}, {"product": "C/C=C/CN.CNCC=C=O", "barrier": 363, "reaction_energy": 97}, {"product": "CC/C=C\\N.CNCC=C=O", "barrier": 368, "reaction_energy": 81}]}

---

{"reactant": "O=C1SC1(O)F.O=CCC#CF", "reactions_kj_mol": [{"product": "O=CCC1=C(F)OC(=S)C1(O)F", "barrier": 86, "reaction_energy": -306}]}